Calculated reaction path (gas phase, electronic energies; from a machine-learned potential, ±3 kJ/mol)

NCC#CN(N)C(O)=S → NCC#CN(N)C(=O)S ([1,3] hydrogen shift)

16
reactant, positions in Å
N -0.74 -2.06 2.32
C -1.35 -0.81 1.87
C -0.68 -0.30 0.68
C -0.08 0.14 -0.28
N 0.52 0.53 -1.42
N 0.30 -0.22 -2.59
C 1.35 1.61 -1.49
O 1.43 2.19 -0.29
S 2.12 2.17 -2.82
H 0.23 -1.90 2.54
H -1.19 -2.38 3.16
H -2.40 -1.01 1.63
H -1.34 -0.01 2.62
H 0.58 -1.18 -2.40
H -0.70 -0.22 -2.77
H 2.02 2.94 -0.41

16
transition state, 109 kJ/mol above the reactant
N -0.79 -2.12 2.34
C -1.40 -0.87 1.90
C -0.73 -0.35 0.71
C -0.13 0.10 -0.23
N 0.50 0.53 -1.35
N 0.35 -0.15 -2.57
C 1.30 1.62 -1.32
O 1.48 2.27 -0.25
S 2.17 2.31 -2.62
H 0.18 -1.96 2.57
H -1.24 -2.44 3.19
H -2.45 -1.07 1.66
H -1.40 -0.07 2.65
H 0.64 -1.11 -2.43
H -0.64 -0.15 -2.80
H 2.23 2.96 -1.10

16
product, -29 kJ/mol relative to the reactant
N -0.90 -2.29 2.25
C -1.53 -1.04 1.84
C -0.80 -0.43 0.73
C -0.16 0.10 -0.14
N 0.53 0.63 -1.17
N 0.47 0.07 -2.46
C 1.33 1.76 -0.99
O 1.44 2.30 0.07
S 2.13 2.27 -2.50
H 0.07 -2.12 2.49
H -1.35 -2.64 3.09
H -2.55 -1.26 1.52
H -1.60 -0.29 2.63
H 0.79 -0.89 -2.40
H -0.50 0.07 -2.76
H 2.71 3.28 -1.85

Changing bonds at start, saddle and product (Å; atoms numbered as listed): O8–H16 0.97, 1.33, 2.50; S9–H16 2.53, 1.65, 1.34